Calculated barriers for different R in [R]C=C=O with methanol (addition) (gas phase, electronic energies; relative to separate molecules; lowest routes found; from a machine-learned potential)

R = methoxymethyl: CO.COCC=C=O → COCCC(=O)OC

barrier, kcal/mol
CC(=O)OC=C=O.CO → COC(=O)COC(C)=O: 30.2 ± 0.4
CO.NC=C=O → COC(=O)CN: 31.8 ± 0.4
CO.O=C=CC(F)F → COC(=O)CC(F)F: 33.6 ± 0.6
CO.O=C=CS → COC(=O)CS: 34.0 ± 0.4
CO.O=C=Cc1ccncc1 → COC(=O)Cc1ccncc1: 34.2 ± 0.8
CO.O=C=Cc1ccco1 → COC(=O)Cc1ccco1: 34.5 ± 0.4
CO.O=C=CCc1ccccc1 → COC(=O)CCc1ccccc1: 34.7 ± 0.5
C=C=O.CO → COC(C)=O: 35.6 ± 0.2
CO.COCC=C=O → COCCC(=O)OC: 36.4 ± 0.3
CO.NC(=O)C=C=O → COC(=O)CC(N)=O: 37.1 ± 0.6
CO.C[Si](C)(C)C=C=O → COC(=O)C[Si](C)(C)C: 39.2 ± 0.6
CO.Cc1ccc(C=C=O)cc1 → COC(=O)Cc1ccc(C)cc1: 41.4 ± 0.5